Addition, calculated (gas phase, no zero-point energy; relative to separate molecules; closed-shell steps only)

reaction energy, barrier in kcal/mol
- C=CN(C)C.O=C(O)CCO → CN(C)CCC(O)CC(=O)O: -20.3 ± 0.8, 97.0 ± 1.0
- CC#CCSS.O=C(Cl)CCl → C/C=C(\CSS)O/C(Cl)=C\Cl: -8.5 ± 0.8, 43.1 ± 0.8
- C=P.O=C(O)CC1CC1 → CPOC(=O)CC1CC1: -33.2 ± 0.6, 12.4 ± 0.6
- C#CC(N)Br.CC1N=C1C=S → CC1N=C1CSC=C=C(N)Br: -25.6 ± 0.8, 21.0 ± 0.8
- C=CC=C.O=C(O)Cc1ccc(C(F)(F)F)cc1 → C=CCCO/C(O)=C\c1ccc(C(F)(F)F)cc1: 11.1 ± 1.3, 46.9 ± 1.3
- NNC(O)(Cl)Cl.O=C=CC1OO1 → O=C(CC1OO1)NNC(O)(Cl)Cl: -36.9 ± 0.8, 44.4 ± 0.8
- C=CC=C.O=C(O)CC(F)(F)F → C=CCCO/C(O)=C\C(F)(F)F: 13.9 ± 0.8, 51.2 ± 0.8
- NCCC(=O)O.NO → NCCC(O)(O)ON: -0.4 ± 0.6, 42.1 ± 0.6
- C=CO.CN(C)CC(=O)O → CN(C)CC(=O)OCCO: -9.1 ± 0.7, 44.1 ± 0.7
- C=CC=C.O=C(O)CCl → C=C[C@H](C)[C@@H](Cl)C(=O)O: -23.0 ± 0.6, 48.3 ± 2.1
- C=C/C=C\OC.O=C(O)CCCl → C=CC(COC)O/C(O)=C\CCl: 14.1 ± 0.8, 52.4 ± 0.8
- O=C(O)C[SiH3].Oc1ccccc1 → O=C(O)[C@H]([SiH3])[C@@H]1C=CCC(O)=C1: 11.3 ± 0.8, 69.5 ± 0.8
- C=CC(=C)OC.O=C(O)C[SiH3] → CO/C(C)=C\C[SiH2]CC(=O)O: -30.2 ± 0.8, 47.2 ± 0.8
- C=CNC(F)F.NOC1C=C1N → NO[C@H]1C[C@]1(N)C/C=N/C(F)F: -40.8 ± 0.8, 27.4 ± 0.9
- BrCCC1=CC1.CC1C=CPS1 → C[C@H]1SP=C[C@H]1C1(CCBr)CC1: -51.0 ± 0.8, 17.7 ± 0.8
- C=CC(=C)C.O=C(O)C[SiH3] → C=C(C)C(C)OC(=O)C[SiH3]: -12.9 ± 0.7, 34.8 ± 0.7
- O=C(O)CC(F)(F)F.O=CO → O=C(CC(F)(F)F)OC(O)O: 0.1 ± 0.8, 38.3 ± 0.8
- C1=CCC=C1.O=CCC(=O)O → O=C/C=C(\O)OC1CC=CC1: 6.4 ± 0.4, 45.9 ± 0.5
- Br.O=C(O)Cc1ccccc1 → O=C(O)CC1=CCC(Br)C=C1: 11.7 ± 0.8, 43.3 ± 0.9
- C=[O+][O-].O=C(O)C[SiH3] → OOCO/C(O)=C\[SiH3]: -19.6 ± 0.6, 7.5 ± 0.6
- O=C(O)CCF.c1cc[nH]c1 → OC(O)(CCF)C1C=CN=C1: 16.1 ± 0.8, 50.5 ± 0.8
- BO.O=C(O)CC(F)(F)F → O=C(CC(F)(F)F)O[BH2-][OH2+]: -11.2 ± 0.7, 19.2 ± 0.7
- C=CN(C)C.NCC(=O)O → CN(C)CCOC(=O)CN: -9.2 ± 0.7, 48.6 ± 0.7
- C=P.O=C(O)CC1CO1 → CPOC(=O)CC1CO1: -33.2 ± 0.6, 13.1 ± 0.6
- CCCC(=O)O.c1cc[nH]c1 → CCCC(O)(O)C1C=CN=C1: 18.7 ± 0.8, 52.0 ± 0.8